Calculated reactions, lowest barriers found (gas phase, electronic energies; relative to separate molecules; products apart, ions in contact; ±0.7 kcal/mol)

{
  "reactant": "CC/C=C/C(=O)OC.Cl",
  "reactions_kcal_mol": [
    {
      "product": "CC/C=C/C(O)(Cl)OC",
      "barrier": 21.7,
      "reaction_energy": 10.1,
      "type": "addition"
    },
    {
      "product": "CC/C=C/C(=O)Cl.CO",
      "barrier": 32.5,
      "reaction_energy": 13.1
    },
    {
      "product": "CCC(Cl)CC(=O)OC",
      "barrier": 38.5,
      "reaction_energy": -17.6,
      "type": "addition"
    },
    {
      "product": "CCCC(Cl)C(=O)OC",
      "barrier": 46.2,
      "reaction_energy": -13.5,
      "type": "addition"
    }
  ]
}

* * *

{
  "reactant": "COC(=O)/C=C\\OC(C)=O.Cl",
  "reactions_kcal_mol": [
    {
      "product": "CC(=O)Cl.COC(=O)/C=C\\O",
      "barrier": 23.8,
      "reaction_energy": -2.9
    },
    {
      "product": "COC(=O)/C=C\\OC(C)(O)Cl",
      "barrier": 27.9,
      "reaction_energy": 3.2,
      "type": "addition"
    },
    {
      "product": "CC(=O)O/C=C\\C(=O)Cl.CO",
      "barrier": 30.3,
      "reaction_energy": 13.2
    },
    {
      "product": "COC(=O)CC(Cl)OC(C)=O",
      "barrier": 31.1,
      "reaction_energy": -19.7,
      "type": "addition"
    },
    {
      "product": "COC(=O)C(Cl)COC(C)=O",
      "barrier": 53.9,
      "reaction_energy": -15.2,
      "type": "addition"
    }
  ]
}

* * *

{
  "reactant": "COC(=O)/C=C/B(O)O.Cl",
  "reactions_kcal_mol": [
    {
      "product": "CO/C(O)=C/C(Cl)B(O)O",
      "barrier": 16.2,
      "reaction_energy": 5.9,
      "type": "addition"
    },
    {
      "product": "COC(=O)C(Cl)CB(O)O",
      "barrier": 41.9,
      "reaction_energy": -16.5,
      "type": "addition"
    }
  ]
}

* * *

{
  "reactant": "C#C/C=C\\C(=O)OC.Cl",
  "reactions_kcal_mol": [
    {
      "product": "C/[O+]=c1/cccco1.[Cl-]",
      "barrier": 24.0,
      "reaction_energy": 2.6
    },
    {
      "product": "C=C=CC(Cl)C(=O)OC",
      "barrier": 37.4,
      "reaction_energy": -14.6,
      "type": "addition"
    },
    {
      "product": "C#CC(Cl)CC(=O)OC",
      "barrier": 42.8,
      "reaction_energy": -14.6,
      "type": "addition"
    },
    {
      "product": "C#CCC(Cl)C(=O)OC",
      "barrier": 49.7,
      "reaction_energy": -14.8,
      "type": "addition"
    }
  ]
}